Calculated barriers (electronic energies, gas phase; from a machine-learned potential)

F[C@]12CCC[C@@H]1S2
1. FC1=[S+][CH-]CCC1; activation energy 11.1 ± 0.5 kcal/mol  (ring opening)
2. FC1=C(S)CCC1; activation energy 16.6 ± 2.1 kcal/mol

---

CC1=C=C(C)C(=C=O)CS1
1. C=C1C(=O)C(C(C)=S)=C1C; activation energy 38.4 ± 0.7 kcal/mol  ([3,3] sigmatropic shift)
2. C=S.CC#CC(C)=C=C=O; activation energy 45.3 ± 0.7 kcal/mol  (retro-[4+2] cycloaddition)
3. C=C1C=C(C)SCC1=C=O; activation energy 47.1 ± 0.7 kcal/mol  ([1,3] hydrogen shift)
4. C=C=C=O.CC#CC(C)=S; activation energy 50.7 ± 0.8 kcal/mol  (retro-[4+2] cycloaddition)
5. C=C1SCC2(C=O)C(C)=C12; activation energy 55.0 ± 0.8 kcal/mol